Calculated relative energies of isomers, kJ/mol (electronic energies, gas phase; best shapes found; from a machine-learned potential)

isomer,energy
COC(Cl)CCS(C)(=O)=O,0
COS1(C)(=O)CCC(Cl)O1,168 ± 3
COC(Cl)CC=S(C)(=O)O,190 ± 3
C=S(=O)(O)CCC(Cl)OC,195 ± 3
C=S(C)(=O)OCC(Cl)OC,242 ± 3

isomer,energy
CN1CC=NC1,0
C=NC/C=N/C,47 ± 2
C=NCCN=C,55 ± 2

isomer,energy
[O-]/C(O)=C1\CCOC1,0
C=C(CC[O-])C(=O)O,54 ± 1
C=C([CH-]CO)C(=O)O,56 ± 1
[CH-]=C(CCO)C(=O)O,80 ± 1
C=C(C[CH-]O)C(=O)O,186 ± 1

isomer,energy
C=C1[C-]=COCC1,0
[CH-]=C1OCCC1=C,26 ± 1
C#CC(=C)CC[O-],30 ± 1
[CH-]=C=C1CCOC1,30 ± 1
C#CC(=C)[CH-]CO,34 ± 1
C#CC(=[CH-])CCO,69 ± 1

isomer,energy
C=C(O)CC[O-],0
C=C(O)[CH-]CO,20 ± 1
[CH-]=C(O)CCO,61 ± 1

isomer,energy
CCC(Cl)CC(C)=O,0
CCC(Cl)/C=C(\C)O,46 ± 2
C=C(O)CC(Cl)CC,48 ± 2